Isomers by computed energy, eV (electronic energies, gas phase; best shapes found; from a machine-learned potential, ±0.03 eV)

CC(=S)C(Br)C=O  0.00
C=C(S)C(Br)C=O  0.16
C=C1S[C@H](O)[C@H]1Br  0.25
C=C1S[C@H]1[C@H](O)Br  0.54

---

C=C1CSC(=O)C=C1SS  0.00
C=C1CSC(=O)CC1=S=S  0.28
C=C1C[S+]=C(O)C=C1S[S-]  0.47
C=C1COC(=S)C=C1SS  0.56
C=C(C=S)/C(=C\C=O)SS  1.21

---

CC1=C(F)SSN(C)C1  0.00
CN/C=C(/C)C(F)=S=S  0.14
C=NSSC(F)C(=C)C  0.37

---

C[C@H](CO)[C@@](Br)(C=O)CCN  0.00
C[C@H](CO)[C@@](Br)(CO)CC=N  0.14
C[C@H](CO)[C@]1(Br)CCNOC1  1.27